Lowest calculated barriers found (gas phase, electronic energies; products apart; closed-shell steps only)

Reactions of C=C(C)C(C)=C(CC)CC

| product | barrier (kcal/mol) | reaction energy (kcal/mol) | kind |
|---|---|---|---|
| CCC1=C(C)C(C)CCC1 | 103.7 ± 0.4 | -19.3 ± 0.4 |  |

* * *

Reactions of BO/C(CC)=N\CC

| product | barrier (kcal/mol) | reaction energy (kcal/mol) | kind |
|---|---|---|---|
| BO.CC=C=NCC | 57.1 ± 0.6 | +28.6 ± 0.6 |  |

* * *

Reactions of CC1=N[C]CC1

| product | barrier (kcal/mol) | reaction energy (kcal/mol) | kind |
|---|---|---|---|
| CC1=NC=CC1 | 13.3 ± 2.0 | -64.3 ± 2.0 | [1,2] hydrogen shift |
| C=C=NC(=C)C | 19.5 ± 2.0 | -36.4 ± 2.0 | ring opening |
| CC1=N[C@H]2C[C@@H]12 | 28.1 ± 2.0 | -20.0 ± 2.0 |  |

* * *

Reactions of COn1cc(C)c(C)n1

| product | barrier (kcal/mol) | reaction energy (kcal/mol) | kind |
|---|---|---|---|
| COC1N=NC(C)=C1C | 50.6 ± 0.6 | -8.2 ± 0.6 | [1,5] shift of a group |
| C=O.CC1=NN=CC1C | 52.3 ± 0.7 | -2.2 ± 0.6 | loss of formaldehyde |
| Cc1cn([O-])[n+](C)c1C | 64.8 ± 0.7 | +0.6 ± 0.6 | [1,3] shift of a group |
| C=C1NN(OC)C=C1C | 84.7 ± 0.6 | +25.1 ± 0.6 | [1,3] hydrogen shift |

* * *

Reactions of C[C@]1([C@H](O)Cl)CNCO1

| product | barrier (kcal/mol) | reaction energy (kcal/mol) | kind |
|---|---|---|---|
| CC1(C=O)CNCO1.Cl | 39.1 ± 0.6 | +14.5 ± 0.6 | loss of hydrogen chloride |
| C=NC[C@@](C)(O)[C@H](O)Cl | 52.4 ± 0.7 | +6.6 ± 0.7 |  |
| C=C(CNCO)C(O)Cl | 69.1 ± 0.6 | +15.2 ± 0.6 |  |
| C/C(=C/NCO)C(O)Cl | 84.4 ± 0.6 | +8.3 ± 0.6 |  |
| CC1CNCO1.O=CCl | 94.2 ± 0.6 | +16.4 ± 0.6 |  |
| C=NC.CC(=O)C(O)Cl | 97.8 ± 0.6 | +21.9 ± 0.6 |  |

* * *

Reactions of C=C=C(C)C1=CNC1C

| product | barrier (kcal/mol) | reaction energy (kcal/mol) | kind |
|---|---|---|---|
| C=C=C(C)/C(C=N)=C\C | 28.3 ± 0.6 | -15.1 ± 0.6 | ring opening |
| C#C/C(C)=C1\CNC1C | 48.8 ± 0.6 | +2.0 ± 0.6 | [1,5] hydrogen shift |
| C=CNC=C=C(C)C=C | 56.9 ± 0.6 | -6.7 ± 0.7 |  |